Calculated relative energies of isomers, kJ/mol (gas phase, no zero-point energy; best shapes found; ±1.9 kJ/mol)

CC(C)SC(=O)CS  0
CC(C)OC(=S)CS  38
CC(C)OC1(S)CS1  101

---

CC1CCC=C1CO  0
C[C@H]1CC[C@H]2C[C@]21O  21
C[C@]12CC[C@H]1[C@H]2CO  123